[1,2] hydrogen shift, calculated (gas phase, electronic energies; closed-shell steps only)

(reaction energy, barrier; eV)
CCONC#CSC → CCO/N=C\[C]SC: 0.41 ± 0.02, 2.63 ± 0.02
Nn1cccc1 → NN1[C]CC=C1: 1.98 ± 0.02, 2.71 ± 0.02
CC1=C[C@H](C=O)[C@H](CN)S1 → CC1=[S+]C(CN)/C(=C/[O-])C1: 2.21 ± 0.09, 2.79 ± 0.09
CN1C[C@](C)(C(=O)Cl)C[C@@H]1O → C[NH+]1[CH-]C(C)(C(=O)Cl)CC1O: 2.19 ± 0.03, 3.32 ± 0.03
NC[SiH](F)NN → NC[Si-](F)[NH2+]N: 1.40 ± 0.02, 3.40 ± 0.02
FC1=C(Cl)[SiH2]C=N1 → FC1=C(Cl)[SiH2][C]N1: 1.67 ± 0.02, 3.61 ± 0.02
C=NCC(CCC)N=C → [CH]NCC(CCC)N=C: 1.56 ± 0.03, 3.66 ± 0.03
C=C(C)CCNCC=O → C=C(C)CC[NH2+]/C=C/[O-]: 1.53 ± 0.03, 3.66 ± 0.03
CCn1cccc1 → CC[NH+]1[C-]=CC=C1: 3.21 ± 0.02, 3.78 ± 0.02
C[Si](C)(C)n1cccc1 → C[Si](C)(C)[NH+]1[C-]=CC=C1: 3.18 ± 0.03, 3.79 ± 0.03